Lowest calculated barriers found (gas phase, no zero-point energy; products apart; ±0.8 kcal/mol)

reaction, barrier, reaction energy (kcal/mol)
CC[C@@H](S)[C@H](C)N(C)C(O)O>>CC[C@@H](S)[C@H](C)NC.O=CO  38  0
CC[C@@H](S)[C@H](C)N(C)C(O)O>>CCC=S.CCN(C)C(O)O  73  21